[R]CN=C=N with silane (addition): computed barriers for 13 substituents R (gas phase, electronic energies; relative to separate molecules; lowest routes found)

R = hydroxy: N=C=NCO.[SiH4] → N=CN([SiH3])CO

barrier, kJ/mol
N=C=NCc1ccncc1.[SiH4] → N=CN([SiH3])Cc1ccncc1: 143 ± 3
N=C=NCO.[SiH4] → N=CN([SiH3])CO: 170 ± 2
CN=C=N.[SiH4] → CN([SiH3])C=N: 139 ± 1
N=C=NCN.[SiH4] → N=CN([SiH3])CN: 144 ± 2
C#CCN=C=N.[SiH4] → C#CCN([SiH3])C=N: 145 ± 2
CP(C)CN=C=N.[SiH4] → CP(C)CN([SiH3])C=N: 135 ± 2
CN(C)CN=C=N.[SiH4] → CN(C)CN([SiH3])C=N: 150 ± 2
N=C=NCOc1ccccc1.[SiH4] → N=CN([SiH3])COc1ccccc1: 156 ± 4
N=C=NC[N+](=O)[O-].[SiH4] → N=CN([SiH3])C[N+](=O)[O-]: 144 ± 2
N=C=NCOC(F)(F)F.[SiH4] → N=CN([SiH3])COC(F)(F)F: 147 ± 3
CCCN=C=N.[SiH4] → CCCN([SiH3])C=N: 142 ± 2
N=C=NCS.[SiH4] → N=CN([SiH3])CS: 143 ± 2
N=C=NC[SiH3].[SiH4] → N=CN([SiH3])C[SiH3]: 138 ± 2